Calculated reactions (gas phase, electronic energies; machine-learned potential, ±0.6 kcal/mol)

From CS[C@@H]1C=N[C@@H](C)C1

| product | barrier (kcal/mol) |
|---|---|
| C=S.CC1CC=CN1 | 47.7 |
| [C-]#[N+]C(C)CCSC | 78.7 |
| C.CSC1=CN=CC1 | 80.5 |